Lowest calculated barriers found (electronic energies, gas phase; relative to separate molecules; closed-shell steps only; from a machine-learned potential, ±3 kJ/mol)

Reactions of C=C1CCNC1(C)C#CC
* C=C=C1[C@]2(C)CCN[C@]12C, barrier 227 kJ/mol; energy change +58 kJ/mol
* C#CCCNC(C)=C=CC, barrier 281 kJ/mol; energy change +113 kJ/mol
* C=NC(C)(C#CC)C(=C)C, barrier 323 kJ/mol; energy change +55 kJ/mol
* C=C1CCN2/C(=C/C)C12C, barrier 369 kJ/mol; energy change +7 kJ/mol
Reactions of COC1NN1.NC(=O)CS
* NC(O)(CS)COC1NN1, barrier 349 kJ/mol; energy change -11 kJ/mol  (addition)